Easiest reactions found, calculated (gas phase, electronic energies; relative to separate molecules; from a machine-learned potential)

Reactions of OC12CCN1C2.OPSS
* C=C(O)CCN=[PH](O)SS, reaction energy -42.6 ± 0.7 kcal/mol, barrier 51.9 ± 2.2 kcal/mol